Calculated reactions, lowest barriers found (electronic energies, gas phase; reactants and products apart)

From C/C(OC(=O)C#N)=C(/N)F
1. CC(=O)C(N)(F)N=C=C=O; barrier 47.7 ± 0.7 kcal/mol, ΔE 35.9 ± 0.7 kcal/mol  ([3,3] sigmatropic shift)
2. C/C(O)=C(\F)NC(=O)C#N; barrier 52.6 ± 0.7 kcal/mol, ΔE -4.7 ± 0.7 kcal/mol
3. CC(=C=N)OC(=O)C#N.F; barrier 65.1 ± 0.7 kcal/mol, ΔE 25.0 ± 0.7 kcal/mol  (loss of hydrogen fluoride)


From C[C@@]1(CF)CC[C@@H](N)O1
1. CC(O)(CF)CCC=N; barrier 54.7 ± 0.6 kcal/mol, ΔE 8.9 ± 0.6 kcal/mol
2. CC(O)(CF)C/C=C/N; barrier 67.6 ± 0.6 kcal/mol, ΔE 12.7 ± 0.6 kcal/mol
3. C/C(=C\F)CCC(N)O; barrier 71.4 ± 0.6 kcal/mol, ΔE 12.5 ± 0.6 kcal/mol
4. C=C(CF)CCC(N)O; barrier 73.5 ± 0.6 kcal/mol, ΔE 15.7 ± 0.6 kcal/mol
5. CC1=CCC(N)O1.CF; barrier 92.2 ± 2.1 kcal/mol, ΔE 22.7 ± 0.6 kcal/mol  (loss of fluoromethane)
6. CCC(C)(CF)OC=N; barrier 100.4 ± 0.6 kcal/mol, ΔE 10.2 ± 0.6 kcal/mol


From C=CC(N)(Cl)Cl.O=C(O)CCF
1. CC(OC(=O)CCF)C(N)(Cl)Cl; barrier 32.5 ± 0.9 kcal/mol, ΔE -19.4 ± 0.8 kcal/mol  (addition)
2. NC(Cl)(Cl)CCOC(=O)CCF; barrier 40.1 ± 0.8 kcal/mol, ΔE -16.8 ± 0.8 kcal/mol  (addition)
3. CC(O/C(O)=C\CF)C(N)(Cl)Cl; barrier 45.3 ± 0.8 kcal/mol, ΔE 5.6 ± 0.8 kcal/mol  (addition)
4. C=CC(Cl)(Cl)NC(O)(O)CCF; barrier 49.5 ± 0.8 kcal/mol, ΔE 6.4 ± 0.8 kcal/mol  (addition)
5. NC(Cl)(Cl)CCO/C(O)=C\CF; barrier 49.7 ± 0.8 kcal/mol, ΔE 10.1 ± 0.8 kcal/mol  (addition)
6. NC(Cl)(Cl)[C@@H]1CCC[C@@](O)(F)O1; barrier 80.0 ± 0.9 kcal/mol, ΔE -27.8 ± 0.8 kcal/mol